[1,4] hydrogen shift, calculated barrier and reaction energy (electronic energies, gas phase; closed-shell steps only; machine-learned potential)

(barrier, reaction energy; kcal/mol)
- C=C(C)C(=[NH2+])C(=O)[O-] → C=C(C)C(=N)C(=O)O: 4.6 ± 0.6, -12.1 ± 0.6
- CN(C)C(=S)C(=S)S → C[N+](C)=C(S)C(=S)[S-]: 12.9 ± 0.6, +9.9 ± 0.6
- CN(C)C(=S)C(=S)S → C[NH+](C)C(=S)C(=S)[S-]: 23.1 ± 0.6, +21.2 ± 0.6
- C=C=C(O)OC(C)CC → C=C[C-](O)/[O+]=C(/C)CC: 40.5 ± 0.4, +25.4 ± 2.0
- [NH2+]=COCC=O → NCOCC#[O+]: 44.8 ± 0.4, +32.2 ± 0.4
- NCC1CC=C(C(=O)P)S1 → [NH2+]=CC1CC/C(=C(\[O-])P)S1: 52.4 ± 2.1, +42.5 ± 2.1
- C=CC(=O)C(=S)OC=S → C=C/C([O-])=C(\S)OC#[S+]: 54.4 ± 2.1, +53.8 ± 2.1
- C/C=C(C)/N=C(/C)N=N → C=C(N=[NH2+])[N-]/C(C)=C/C: 59.9 ± 2.1, +30.4 ± 2.1
- CN(N)C(=C=O)CCl → C[N+](=N)/C(=C/[O-])CCl: 61.9 ± 0.7, -3.5 ± 0.6
- CC(Br)C(=N)C[SiH3] → CC(Br)C(=[NH2+])C[SiH2-]: 62.5 ± 0.5, +30.2 ± 0.6
- C=N/C(C)=C(\N)C(C)CC → C=C([N-]C)C(=[NH2+])C(C)CC: 64.1 ± 0.7, +30.1 ± 0.7
- C#CC(=S)COCC(=C)C → C=C=C([S-])/C=[O+]\CC(=C)C: 67.5 ± 2.2, +22.5 ± 0.7